Lowest calculated barriers found (gas phase, no zero-point energy; reactants and products apart; closed-shell steps only)

Start: CCNOCBr
  CCNCOBr   reaction energy -3.7 ± 0.4 kcal/mol, barrier 48.1 ± 0.6 kcal/mol
  C=O.CC(N)Br   reaction energy -24.7 ± 0.4 kcal/mol, barrier 59.6 ± 0.5 kcal/mol  (loss of formaldehyde)
  CC[NH+]([O-])CBr   reaction energy 13.8 ± 0.4 kcal/mol, barrier 60.9 ± 2.0 kcal/mol  ([1,2] shift of a group)

Start: CO[C@@H]1CC[C@@H](O[C@@H](C)S)S1
  CC=S.CO[C@@H]1CC[C@@H](O)S1   reaction energy 20.4 ± 0.8 kcal/mol, barrier 39.0 ± 0.8 kcal/mol
  CC=O.CO[C@@H]1CC[C@@H](S)S1   reaction energy 7.9 ± 0.8 kcal/mol, barrier 63.2 ± 0.8 kcal/mol  (loss of acetaldehyde)
  C=CS.CO[C@@H]1CC[C@@H](O)S1   reaction energy 23.1 ± 0.8 kcal/mol, barrier 66.9 ± 0.8 kcal/mol
  CO[C@H](CCC=O)S[C@@H](C)S   reaction energy 6.3 ± 0.8 kcal/mol, barrier 70.8 ± 0.8 kcal/mol
  CO[C@H](CCC=S)O[C@@H](C)S   reaction energy 15.1 ± 0.8 kcal/mol, barrier 71.1 ± 0.8 kcal/mol
  C.CO[C@@H]1CC[C@@H](OC=S)S1   reaction energy 11.6 ± 0.8 kcal/mol, barrier 86.7 ± 0.8 kcal/mol  (loss of methane)

Start: C1=CC2=C(CC2)O1.CCN=C1CC1
  CCN(C1CC1)C12C=COC1=CC2   reaction energy -12.7 ± 0.9 kcal/mol, barrier 42.3 ± 0.9 kcal/mol  (addition)
  C1=C2CCC2(CCN=C2CC2)OC1   reaction energy -18.0 ± 0.9 kcal/mol, barrier 65.0 ± 0.9 kcal/mol  (addition)
  CC/N=C1\CCCc2occc2C1   reaction energy -93.5 ± 0.9 kcal/mol, barrier 90.9 ± 2.2 kcal/mol

Start: CCC(C)C/C=C/O
  CCC(C)CCC=O   reaction energy -8.2 ± 0.3 kcal/mol, barrier 62.6 ± 0.3 kcal/mol  ([1,3] hydrogen shift)
  C=CCC.C=CCO   reaction energy 29.2 ± 0.3 kcal/mol, barrier 64.8 ± 0.3 kcal/mol
  C/C=C\C.C=CCO   reaction energy 27.7 ± 0.3 kcal/mol, barrier 64.8 ± 0.3 kcal/mol

Start: C=CCC1(CC)CC=NC1
  CC[C@@]12C=N[C@@H](CCC1)C2   reaction energy -18.6 ± 0.7 kcal/mol, barrier 46.4 ± 0.7 kcal/mol
  CC[C@@]12C=N[C@@H](C1)[C@H](C)C2   reaction energy -12.4 ± 0.7 kcal/mol, barrier 50.9 ± 0.7 kcal/mol
  C=CC1(CCC)CC=NC1   reaction energy 1.1 ± 0.7 kcal/mol, barrier 65.4 ± 2.1 kcal/mol
  C=CCC1(CC)[CH-][NH+]=CC1   reaction energy 38.0 ± 0.7 kcal/mol, barrier 75.5 ± 0.7 kcal/mol  ([1,2] hydrogen shift)
  C=CCC(/C=C\N=C)CC   reaction energy 20.0 ± 0.7 kcal/mol, barrier 97.8 ± 0.7 kcal/mol

Start: C=C/C(O)=C/CCl
  C=CC(=O)C=C.Cl   reaction energy 11.3 ± 0.5 kcal/mol, barrier 20.2 ± 0.5 kcal/mol  (loss of hydrogen chloride)
  OC1=CCC1CCl   reaction energy 8.2 ± 0.5 kcal/mol, barrier 46.8 ± 0.5 kcal/mol  (ring closure (ring of 4))
  C=CC(=O)CCCl   reaction energy -6.9 ± 0.5 kcal/mol, barrier 60.2 ± 0.5 kcal/mol  ([1,3] hydrogen shift)

Start: C=C(/C=C(\C)Cl)OC(C)[SiH2]C
  C=C(Cl)/C=C(\C)OC(C)[SiH2]C   reaction energy 2.4 ± 0.8 kcal/mol, barrier 41.3 ± 0.8 kcal/mol  ([1,5] hydrogen shift)
  C[SiH2][C@@H](C)OC1=C[C@@](C)(Cl)C1   reaction energy 3.9 ± 0.8 kcal/mol, barrier 42.7 ± 0.8 kcal/mol  (ring closure (ring of 4))
  C=C[SiH2]C.CC(=O)/C=C(\C)Cl   reaction energy 2.0 ± 0.8 kcal/mol, barrier 43.2 ± 0.8 kcal/mol
  C/C(Cl)=C\[C@@]1(C)O[C@@H](C)[Si@@H]1C   reaction energy -1.6 ± 0.8 kcal/mol, barrier 55.1 ± 2.2 kcal/mol
  C=C(/C=C(\C)Cl)O[SiH](C)CC   reaction energy -43.3 ± 0.8 kcal/mol, barrier 58.9 ± 0.8 kcal/mol
  C[C@@H]1O/C(=C\[C@@H](C)Cl)C[Si@H]1C   reaction energy -23.6 ± 0.8 kcal/mol, barrier 59.0 ± 0.8 kcal/mol
  C=C(/C=C(\C)Cl)O[SiH2]C(C)C   reaction energy -30.9 ± 0.8 kcal/mol, barrier 61.2 ± 0.8 kcal/mol
  C/C=[SiH]/C.CC(=O)/C=C(\C)Cl   reaction energy 20.6 ± 0.8 kcal/mol, barrier 61.7 ± 2.1 kcal/mol

Start: C=C(N=C=O)N(C)C(C)N
  C/N=C(/C)N=C=O.CC=N   reaction energy 6.8 ± 0.7 kcal/mol, barrier 41.9 ± 0.7 kcal/mol
  C=C(/N=C/[O-])[N+](=C)C(C)N   reaction energy 39.0 ± 0.7 kcal/mol, barrier 50.6 ± 0.7 kcal/mol  ([1,5] hydrogen shift)
  CC1=NC(=O)NC(C)N1C   reaction energy -24.7 ± 0.7 kcal/mol, barrier 52.4 ± 0.7 kcal/mol
  C=C1NC(=O)NC(C)N1C   reaction energy -22.2 ± 0.7 kcal/mol, barrier 59.4 ± 0.7 kcal/mol

Start: CC(O)OCBr.O=C=C(Br)OP
  C[C@@H](OCBr)OC(=O)[C@@H](Br)OP   reaction energy -48.5 ± 0.8 kcal/mol, barrier 36.3 ± 0.8 kcal/mol  (addition)

Start: FCC1(CCl)ONS1
  N=S.O=C(CF)CCl   reaction energy -14.5 ± 2.1 kcal/mol, barrier 27.5 ± 2.1 kcal/mol  (retro-[2+2] cycloaddition)

Start: O=NC12C=C1SCN2
  S=C=CC1=NOCN1   reaction energy -57.8 ± 0.6 kcal/mol, barrier 5.0 ± 0.7 kcal/mol

Start: FC1=C(Cl)CN1
  C=C(Cl)C(=N)F   reaction energy -27.3 ± 0.4 kcal/mol, barrier 28.5 ± 0.5 kcal/mol  (ring opening)
  FC1=[NH+][CH-]C1Cl   reaction energy 34.2 ± 0.4 kcal/mol, barrier 63.8 ± 0.4 kcal/mol  ([1,2] hydrogen shift)
  F[C@@H]1N2C[C@]12Cl   reaction energy 12.1 ± 0.4 kcal/mol, barrier 74.4 ± 0.4 kcal/mol
  FC1=C(Cl)C=N1.[H][H]   reaction energy 63.7 ± 0.4 kcal/mol, barrier 83.5 ± 0.4 kcal/mol  (loss of hydrogen)